Partners for C=CC(C)(C)C: lowest computed barriers found (gas phase, electronic energies; relative to separate molecules; closed-shell steps only)

ozone: CC(C)(C)C1COOO1, barrier 3.1 ± 0.4 kcal/mol, ΔE -57.3 ± 0.4 kcal/mol
silane: CC(C)(C)CC[SiH3], barrier 51.0 ± 0.5 kcal/mol, ΔE -30.3 ± 0.5 kcal/mol
water: CC(O)C(C)(C)C, barrier 54.1 ± 0.3 kcal/mol, ΔE -14.3 ± 0.3 kcal/mol
methanethiol: CSC(C)C(C)(C)C, barrier 42.6 ± 0.6 kcal/mol, ΔE -22.7 ± 0.6 kcal/mol
hydrogen cyanide: [C-]#[N+]C(C)C(C)(C)C, barrier 61.0 ± 0.6 kcal/mol, ΔE -10.9 ± 0.6 kcal/mol
formic acid: CC(OC=O)C(C)(C)C, barrier 32.1 ± 0.4 kcal/mol, ΔE -18.5 ± 0.4 kcal/mol
formonitrile oxide: CC(C)(C)C1CC=NO1, barrier 13.1 ± 0.7 kcal/mol, ΔE -48.0 ± 0.6 kcal/mol
phosphaethene: C=PCCC(C)(C)C, barrier 29.9 ± 0.6 kcal/mol, ΔE -27.2 ± 0.6 kcal/mol
hydrogen fluoride: CC(F)C(C)(C)C, barrier 42.1 ± 0.5 kcal/mol, ΔE -16.8 ± 0.5 kcal/mol